Calculated reactions (electronic energies, gas phase; closed-shell steps only)

**C=CCc1ccno1**
- C=CCC(=O)C=C=N: barrier 2.62 ± 0.02 eV
- C1=C[C@@]23C[C@H]2CN1O3: barrier 2.99 ± 0.02 eV
- C=CC=C=C/C=N\O: barrier 4.24 ± 0.02 eV

* * *

**CC(=O)Nc1cc(C(=O)O)on1**
- C/C(O)=N\c1cc(C(=O)O)on1: barrier 2.01 ± 0.04 eV  ([1,3] hydrogen shift)
- CC(=O)NC1=NOC2(C1)OC2=O: barrier 2.77 ± 0.04 eV
- CC(=O)/N=c1\cc(C(=O)O)o[nH]1: barrier 2.79 ± 0.04 eV  ([1,3] hydrogen shift)
- CC(=O)Nc1ccon1.O=C=O: barrier 3.13 ± 0.04 eV  (loss of carbon dioxide)
- C.O=C=Nc1cc(C(=O)O)on1: barrier 3.75 ± 0.04 eV  (loss of methane)

* * *

**C#Cc1cc(C2CO2)no1**
- C#Cc1cc(CC=O)no1: barrier 2.39 ± 0.09 eV
- C#Cc1cc(C(C)=O)no1: barrier 2.78 ± 0.09 eV
- C1=C=CC(C2CO2)=NOC=1: barrier 4.34 ± 0.03 eV  ([1,3] shift of a group)

* * *

**CC#Cc1ccno1**
- CC#CC(=O)C=C=N: barrier 2.71 ± 0.02 eV
- C=C=C=C1CC=NO1: barrier 3.40 ± 0.02 eV  ([1,5] hydrogen shift)
- C=C=C=C=C/C=N\O: barrier 3.86 ± 0.03 eV
- CC1=C=C=CC=NO1: barrier 4.32 ± 0.02 eV  ([1,3] shift of a group)

* * *

**Nc1ccno1**
- N=C=CC(N)=O: barrier 2.24 ± 0.09 eV

* * *

**FCc1cc(C(F)(F)F)on1**
- O=C(C1N=C1CF)C(F)(F)F: barrier 2.39 ± 0.09 eV  ([1,3] shift of a group)
- O=C(C=C=NCF)C(F)(F)F: barrier 2.61 ± 0.04 eV
- O=C(/C=C1\NC1F)C(F)(F)F: barrier 2.99 ± 0.03 eV

* * *

**CP(C)c1cc(C2CC2)on1**
- CP(C)N=C=CC(=O)C1CC1: barrier 1.59 ± 0.03 eV
- C=C/C=C1\CC(P(C)C)=NO1: barrier 3.39 ± 0.03 eV

* * *

**C=Cc1cc(OC(F)(F)F)on1**
- C=C1N/C1=C\C(=O)OC(F)(F)F: barrier 2.90 ± 0.04 eV
- C=C/C(C=C=O)=N/OC(F)(F)F: barrier 3.81 ± 0.04 eV
- C=CC1=C=C(OC(F)(F)F)ON1: barrier 4.60 ± 0.04 eV

* * *

**FC(F)(F)c1cc(CCl)no1**
- O=C(C=C=NCCl)C(F)(F)F: barrier 2.68 ± 0.04 eV
- O=C(/C=C1\NC1Cl)C(F)(F)F: barrier 3.01 ± 0.03 eV
- FC(F)=C1ON=C(CCl)C1F: barrier 3.70 ± 0.03 eV  ([1,3] shift of a group)

* * *

**CC(=O)Oc1ccno1**
- CC(=O)OC(=O)C=C=N: barrier 2.35 ± 0.09 eV
- C=C=O.O=C1CC=NO1: barrier 2.45 ± 0.03 eV  (loss of ketene)
- C=C=O.Oc1ccno1: barrier 2.69 ± 0.03 eV  (loss of ketene)

* * *

**NCc1cc([SiH3])no1**
- NCC(=O)C=C=N[SiH3]: barrier 1.50 ± 0.02 eV
- [SiH3]C1=NOC2(CN2)C1: barrier 3.69 ± 0.02 eV
- N/C=C1\C=C([SiH3])NO1: barrier 4.03 ± 0.02 eV  ([1,5] hydrogen shift)
- NCC1C=C2[SiH2]N2O1: barrier 4.13 ± 0.02 eV

* * *

**ClCc1cc(CCl)on1**
- O=C(C=C=NCCl)CCl: barrier 2.69 ± 0.03 eV
- O=C(/C=C1\NC1Cl)CCl: barrier 3.02 ± 0.03 eV
- ClCC1=NOCC(Cl)=C1: barrier 4.14 ± 0.03 eV
- Cl/C=C1\C=C(CCl)[N-][OH+]1: barrier 4.20 ± 0.03 eV  ([1,3] hydrogen shift)
- Cl/C=C1\C=C(CCl)NO1: barrier 4.31 ± 0.03 eV  ([1,5] hydrogen shift)
- O/N=C(\C=C=CCl)CCl: barrier 4.48 ± 0.03 eV